Calculated reactions (gas phase, no zero-point energy; products apart; closed-shell steps only; from a machine-learned potential)

reactant: CC#CSC(=[CH2:1])[CH:2](C)[CH2:3][CH3:4]
product: CC#CS/C([CH3:1])=[CH:2]\C.[CH2:3]=[CH2:4]
bonds: broken C2–C3, C4–H5; formed C1–H5
barrier: 2.50 ± 0.03 eV
reaction energy: 1.10 ± 0.03 eV

reactant: C=C(SC#[C:1]C)[CH:2](C)CC
product: C=C1S[C][C@H:1](C)[C@:2]1(C)CC
bonds: broken C2–H3; formed C1–C2, C1–H3
barrier: 2.55 ± 0.09 eV
reaction energy: 0.49 ± 0.03 eV

reactant: C=[C:1](C(C)CC)[S:2]C#C[CH3:3]
product: C(=C=[CH2:3])=[S:2].C=[CH:1]C(C)CC
bonds: broken C1–S2, C3–H4; formed C1–H4
barrier: 3.30 ± 0.03 eV
reaction energy: 1.18 ± 0.03 eV